[R]NC(N)=O ([1,3] hydrogen shift): computed barriers against R (electronic energies, gas phase; closed-shell steps only; lowest routes found; from a machine-learned potential)

R = acetamido: CC(=O)NNC(N)=O → CC(=O)NNC(=N)O

barrier, reaction energy (eV)
trimethylsilyl: 2.01 ± 0.02, 0.67 ± 0.02
tert-butyl: 2.02 ± 0.02, 0.73 ± 0.02
cyclobutyl: 2.03 ± 0.02, 0.70 ± 0.02
isopropyl: 2.04 ± 0.02, 0.65 ± 0.02
methyl: 2.04 ± 0.02, 0.63 ± 0.02
ethyl: 2.04 ± 0.02, 0.65 ± 0.02
4-fluorophenyl: 2.04 ± 0.03, 0.63 ± 0.03
methoxymethyl: 2.04 ± 0.02, 0.69 ± 0.02
4-chlorophenyl: 2.05 ± 0.03, 0.64 ± 0.03
vinyl: 2.05 ± 0.02, 0.65 ± 0.02
4-(trifluoromethyl)phenyl: 2.05 ± 0.04, 0.65 ± 0.04
allyl: 2.05 ± 0.02, 0.69 ± 0.02
benzyl: 2.05 ± 0.03, 0.68 ± 0.03
4-pyridyl: 2.05 ± 0.03, 0.65 ± 0.03
oxiranyl: 2.06 ± 0.02, 0.68 ± 0.02
isopropenyl: 2.06 ± 0.02, 0.62 ± 0.02
dihydroxyboryl: 2.06 ± 0.02, 0.67 ± 0.02
silyl: 2.06 ± 0.02, 0.68 ± 0.02
4-aminophenyl: 2.06 ± 0.03, 0.74 ± 0.03
fluoromethyl: 2.08 ± 0.02, 0.65 ± 0.02
hydroxymethyl: 2.08 ± 0.02, 0.70 ± 0.02
chloromethyl: 2.08 ± 0.02, 0.64 ± 0.02
difluoromethyl: 2.09 ± 0.02, 0.70 ± 0.02
2-hydroxyethyl: 2.09 ± 0.02, 0.69 ± 0.02
methylsulfinyl: 2.10 ± 0.02, 0.58 ± 0.02
carboxymethyl: 2.10 ± 0.02, 0.75 ± 0.02
cyanomethyl: 2.10 ± 0.02, 0.70 ± 0.02
cyclopropyl: 2.10 ± 0.02, 0.62 ± 0.02
amino: 2.11 ± 0.02, 0.67 ± 0.02
2-thienyl: 2.12 ± 0.03, 0.64 ± 0.03
aminomethyl: 2.13 ± 0.02, 0.77 ± 0.02
dimethylphosphino: 2.14 ± 0.02, 0.70 ± 0.02
acetamido: 2.16 ± 0.02, 0.62 ± 0.02
2-oxopropyl: 2.17 ± 0.02, 0.70 ± 0.02
acetoxy: 2.17 ± 0.02, 0.60 ± 0.02
trifluoromethyl: 2.20 ± 0.02, 0.65 ± 0.02
methylthio: 2.21 ± 0.02, 0.67 ± 0.02
dimethylamino: 2.22 ± 0.02, 0.68 ± 0.02
bromo: 2.22 ± 0.02, 0.67 ± 0.02
mercapto: 2.23 ± 0.02, 0.66 ± 0.02
methoxy: 2.26 ± 0.02, 0.67 ± 0.02
chloro: 2.26 ± 0.02, 0.79 ± 0.02
methylsulfonyl: 2.29 ± 0.02, 0.74 ± 0.02
hydroxy: 2.29 ± 0.02, 0.67 ± 0.02
trifluoromethoxy: 2.31 ± 0.03, 0.67 ± 0.03
phenoxy: 2.31 ± 0.03, 0.67 ± 0.03
cyano: 2.33 ± 0.02, 0.70 ± 0.02
nitro: 2.45 ± 0.02, 0.73 ± 0.02
methoxycarbonyl: 2.48 ± 0.02, 0.73 ± 0.02
carboxy: 2.49 ± 0.02, 0.73 ± 0.02